Calculated reaction energies (electronic energies, gas phase; products apart, ions in contact; closed-shell steps only; ±0.7 kcal/mol)

reactant: C=CCC(C=[N+](C)C)COC
product: C=CCC(/C=[O+]/C)CN(C)C
reaction energy: 29.5 kcal/mol

reactant: C=CCC(C=[N+](C)C)COC
product: COCC(C=[N+](C)C)C1CC1
reaction energy: 4.2 kcal/mol

reactant: C=CCC(C=[N+](C)C)COC
product: CN(C)[C@H]1CC=C[C@@H]1[O+](C)C
reaction energy: 26.4 kcal/mol

reactant: C=CCC(C=[N+](C)C)COC
product: C=O.C[N+](C)=C[C@@H]1C[C@H](C)C1
reaction energy: 3.2 kcal/mol

reactant: C/C=N/C/N=C(\C)O
product: C/C=N/CNC(C)=O
reaction energy: -14.1 kcal/mol

reactant: C/C=N/C/N=C(\C)O
product: C.C/C=N/CN=C=O
reaction energy: 3.0 kcal/mol

reactant: C=C[Si@]1(Br)NN[C@H](C)C1=O
product: C=C[Si]1(Br)[NH2+]NC(C)=C1[O-]
reaction energy: 42.5 kcal/mol

reactant: C=C[Si@]1(Br)NN[C@H](C)C1=O
product: C=C[Si](Br)(C=O)N/N=C\C
reaction energy: 7.5 kcal/mol

reactant: C=C[Si@]1(Br)NN[C@H](C)C1=O
product: C=C[Si@]1(Br)NN2[C@H](C)[C@]21O
reaction energy: 28.6 kcal/mol

reactant: C=C[Si@]1(Br)NN[C@H](C)C1=O
product: C=C[Si]1(Br)NNC(C)=C1O
reaction energy: -2.3 kcal/mol

reactant: C=C[Si@]1(Br)NN[C@H](C)C1=O
product: C=C[Si@]1(Br)NN2[C@H](C)[C@@]21O
reaction energy: 29.1 kcal/mol

reactant: C=C[Si@]1(Br)NN[C@H](C)C1=O
product: C.C=C[Si]1(Br)NN=CC1=O
reaction energy: 8.5 kcal/mol

reactant: C/[S+]=C1\C=C(C)[BH2-]N1C
product: CSC1=CC(C)BN1C
reaction energy: -9.6 kcal/mol

reactant: C/[S+]=C1\C=C(C)[BH2-]N1C
product: CSC1=CC(C)=[BH-][NH+]1C
reaction energy: 22.3 kcal/mol

reactant: C/[S+]=C1\C=C(C)[BH2-]N1C
product: BN(C)/C(=C\C=C)SC
reaction energy: 13.2 kcal/mol

reactant: C/[S+]=C1\C=C(C)[BH2-]N1C
product: C=[N+]1[BH-]=C(C)C=C1SC.[H][H]
reaction energy: 51.5 kcal/mol